Calculated relative energies of isomers, kJ/mol (gas phase, electronic energies; best shapes found; from a machine-learned potential, ±2 kJ/mol)

isomer,energy
C[Si](C)(C)c1ccc(Br)[nH]1,0
C[Si](C)(C)C1C=CC(Br)=N1,40
C[Si](C)(C)C1=NC(Br)C=C1,71
C[Si](C)(C)C=C=CC(=N)Br,143
C[SiH](C)CC1(Br)C=C[C]N1,253

---

isomer,energy
C/N=N/CC(S)C#N,0
C=NNCC(S)C#N,5
CNN1CC(C#N)S1,67

---

isomer,energy
CC(=N)C(=O)C(C)O,0
CC(=N)/C(O)=C(/C)O,2
C=C(N)C(=O)C(C)O,17
CC(=N)[C@]1(O)O[C@H]1C,63
C[C@H](O)[C@]1(O)CC1=N,154

---

isomer,energy
C#CCC(Cl)C[S-],0
ClC1C[C-]=CSC1,59
[CH-]=C1CC(Cl)CS1,71
[C-]#CCC(Cl)CS,112
C#CC[C-](Cl)CS,182

---

isomer,energy
CS(=O)c1ccc(CC(=O)O)[nH]1,0
CS[C@]12NC(CC(=O)O)=C[C@H]1O2,72
C[S+](O)[c-]1ccc(CC(=O)O)n1,91

---

isomer,energy
C=C1CC2=CC[SiH2]C2C1,0
C=CC1=C([SiH3])CC(=C)C1,67
C=C1CC(=[SiH2])/C(=C\C)C1,157
C=C=C1C[C@]2(C)C[C@]12[SiH3],240